Computed reactions, easiest found (gas phase, electronic energies; products apart)

# C[Si](C)(C)[C@@H]1N[C@H]1S
- C[Si](C)(C)C(N)C=S: reaction energy -14 ± 1 kcal/mol, barrier 32 ± 1 kcal/mol
- C[Si](C)(C)CNC=S: reaction energy -24 ± 1 kcal/mol, barrier 57 ± 1 kcal/mol
- C[Si](C)(C)/C=C/NS: reaction energy -6 ± 1 kcal/mol, barrier 63 ± 2 kcal/mol
- C[Si](C)(C)C1C=N1.S: reaction energy 30 ± 1 kcal/mol, barrier 66 ± 1 kcal/mol
- C[Si](C)(C)C1=CN1.S: reaction energy 53 ± 1 kcal/mol, barrier 85 ± 2 kcal/mol
- C[C@H]1[C@H](S)N[Si]1(C)C: reaction energy -24 ± 1 kcal/mol, barrier 86 ± 1 kcal/mol